Lowest calculated barriers found (gas phase, electronic energies)

reaction, reaction energy, barrier (kcal/mol)
N=C1C=CPOC1>>N=C1COP2CC12,-1.7 ± 0.5,44.4 ± 2.1
N=C1C=CPOC1>>NC1=CC=POC1,-6.0 ± 0.5,49.9 ± 0.5
N=C1C=CPOC1>>N=C1CC=POC1,-1.9 ± 0.5,65.5 ± 0.5
N=C1C=CPOC1>>NC1=C=CPOC1,34.4 ± 0.5,68.1 ± 0.5
N=C1C=CPOC1>>C1=C2COPC1N2,55.0 ± 0.5,78.7 ± 0.5